Computed reactions, easiest found (electronic energies, gas phase; products apart; closed-shell steps only; ±0.6 kcal/mol)

Start: Cc1ccc(CB[Si](C)(C)C)cc1
→ CC1=CCC2(C=C1)CB[Si](C)(C)C2: activation energy 114.0 kcal/mol, reaction energy 24.1 kcal/mol

---

Start: CC1(CNN)CC=C1O
→ C=C/C(O)=C(/C)CNN: activation energy 37.9 kcal/mol, reaction energy -7.0 kcal/mol  (ring opening)
→ CC1(CNN)CCC1=O: activation energy 67.1 kcal/mol, reaction energy -14.4 kcal/mol
→ CC(CC=C=O)CNN: activation energy 74.7 kcal/mol, reaction energy -9.6 kcal/mol
→ CC1(C=N)CC=C1O.N: activation energy 75.1 kcal/mol, reaction energy -14.3 kcal/mol  (loss of ammonia)